Calculated start, saddle point and product (electronic energies, gas phase; machine-learned potential, ±0.6 kcal/mol)

COC(N)C#CCCO → C=O.NC=C=CCCO (loss of formaldehyde)

Reactant (Å):
C -0.00 1.16 -2.95
O -0.13 -0.24 -2.78
C 0.66 -0.73 -1.70
N 0.67 -2.16 -1.70
C 0.18 -0.22 -0.41
C -0.23 0.22 0.63
C -0.68 0.69 1.94
C -0.00 -0.10 3.06
O -0.38 0.36 4.34
H 1.05 1.45 -3.04
H -0.46 1.70 -2.12
H -0.52 1.41 -3.88
H 1.69 -0.38 -1.86
H -0.26 -2.51 -1.51
H 0.95 -2.50 -2.61
H -1.76 0.59 2.02
H -0.44 1.75 2.07
H 1.07 0.02 3.00
H -0.23 -1.17 2.94
H -1.29 0.10 4.51

Transition state (Å), 45.2 kcal/mol above it:
C -0.15 1.04 -2.23
O 0.50 -0.00 -2.63
C 1.01 -1.39 -1.37
N 0.48 -2.54 -1.90
C 0.52 -0.84 -0.19
C -0.08 0.19 0.20
C -0.57 0.92 1.39
C -0.02 0.30 2.67
O -0.44 1.01 3.82
H 0.39 2.00 -2.22
H -0.33 0.89 -0.93
H -1.20 1.12 -2.52
H 2.05 -1.24 -1.60
H -0.52 -2.61 -1.80
H 0.77 -2.71 -2.85
H -1.66 0.91 1.42
H -0.26 1.97 1.35
H 1.07 0.35 2.66
H -0.30 -0.75 2.73
H -1.37 0.83 3.97

Product (Å), at 9.6 kcal/mol:
C 0.05 0.40 -3.44
O 0.28 -0.67 -3.96
C 1.18 -0.75 -0.81
N 0.85 -2.04 -1.24
C 0.34 0.14 -0.33
C -0.47 1.00 0.24
C -0.81 1.03 1.71
C -0.15 -0.08 2.50
O -0.45 0.02 3.89
H 0.84 1.16 -3.32
H -0.93 1.77 -0.37
H -0.95 0.66 -3.06
H 2.24 -0.52 -0.85
H -0.15 -2.16 -1.37
H 1.32 -2.28 -2.10
H -1.90 0.96 1.81
H -0.52 1.99 2.13
H 0.94 0.01 2.43
H -0.43 -1.05 2.10
H -1.39 -0.13 4.00

Changing bonds at start, saddle and product (Å; atoms numbered as listed): C1-H11 1.09, 1.32, 3.50; O2-C3 1.42, 1.94, 3.28; C6-H11 3.14, 1.35, 1.09


CC1COCN(C)O1 → C=NCOCC(C)O

Reactant (Å):
C 1.74 -0.43 1.40
C 1.29 -0.35 -0.05
C 1.11 1.11 -0.50
O 0.17 1.17 -1.55
C -1.10 0.70 -1.17
N -0.98 -0.10 0.05
C -2.18 -0.88 0.27
O 0.06 -1.04 -0.25
H 1.89 -1.47 1.69
H 2.67 0.12 1.54
H 0.97 0.01 2.04
H 1.99 -0.86 -0.70
H 0.81 1.73 0.34
H 2.05 1.50 -0.90
H -1.78 1.52 -0.94
H -1.48 0.11 -2.01
H -3.01 -0.20 0.41
H -2.39 -1.55 -0.57
H -2.04 -1.47 1.17

Transition state (Å), 57.5 kcal/mol above it:
C 2.21 -0.96 0.76
C 1.00 -0.38 0.05
C 1.05 1.15 0.07
O -0.04 1.80 -0.59
C -1.17 1.04 -0.86
N -1.82 0.50 0.32
C -2.51 -0.65 0.07
O -0.20 -0.68 0.71
H 2.11 -2.05 0.81
H 3.13 -0.72 0.22
H 2.27 -0.57 1.77
H 0.98 -0.73 -0.99
H 1.06 1.46 1.11
H 1.96 1.49 -0.43
H -1.89 1.74 -1.30
H -0.97 0.24 -1.59
H -2.73 -0.90 -0.97
H -1.39 -1.26 0.30
H -3.25 -0.92 0.81

Product (Å), at -23.9 kcal/mol:
C 2.60 -0.71 0.73
C 1.25 -0.59 0.04
C 0.76 0.85 0.13
O -0.18 1.24 -0.88
C -1.24 0.36 -1.12
N -1.97 0.06 0.11
C -3.20 0.35 0.13
O 0.38 -1.51 0.67
H 2.90 -1.76 0.76
H 3.37 -0.15 0.19
H 2.54 -0.34 1.75
H 1.37 -0.85 -1.02
H 0.34 1.02 1.12
H 1.59 1.53 -0.02
H -1.87 0.84 -1.87
H -0.87 -0.60 -1.51
H -3.71 0.82 -0.72
H -0.50 -1.11 0.75
H -3.78 0.14 1.01

Bond lengths, start to saddle to product (Å; atoms in order): N6-O8 1.44, 2.03, 2.88; C7-H18 1.09, 1.29, 3.13; O8-H18 2.52, 1.38, 0.97